Addition: 5 computed examples (electronic energies, gas phase; relative to the pair in contact; machine-learned potential)

(barrier; kcal/mol)
C=[N+]([O-])[O-].CCCC=C=O>>CCC/C=C(/[O-])C[N+](=O)[O-]  2.0 ± 0.7
C=[N+]([O-])[O-].NCN=C=S>>C=[N+]([O-])O/C([S-])=N\CN  9.7 ± 0.6
C=[N+]([O-])[O-].NCN=C=S>>NCN(C#[S+])CN([O-])[O-]  29.1 ± 0.7
CC(=O)C=O.[O-]c1ccccc1>>C/C([O-])=C\OC1C=CC=CC1=O  53.5 ± 2.1
CC(=O)C=O.[O-]c1ccccc1>>C=C([O-])C(O)Oc1ccccc1  28.2 ± 0.5